Computed barriers and reaction energies (gas phase, electronic energies; closed-shell steps only; machine-learned potential)

CC1CN1[C:1]1(CN)[CH2:2][CH2:3]1>>C[C@H]1CN1[C@H:1](CN)[CH:2]=[CH2:3]
broken C1–C3, C2–H4; formed C1–H4
ΔE -27 ± 3 kJ/mol, barrier 271 ± 3 kJ/mol

NCC1([N:3]2C[CH:2]2[CH3:1])CC1>>NCC1([NH:3]C[CH:2]=[CH2:1])CC1
broken C1–H4, C2–N3; formed N3–H4
ΔE -26 ± 3 kJ/mol, barrier 287 ± 3 kJ/mol

CC1[CH2:1][N:2]1C1(CN)CC1>>CC1[CH-:1][NH+:2]1C1(CN)CC1
broken C1–H3; formed N2–H3
ΔE 188 ± 3 kJ/mol, barrier 295 ± 3 kJ/mol

C[CH:1]1C[N:2]1C1(CN)[CH2:3][CH2:4]1>>C[C@H:1]1C[N:2]2[C@@](CN)([CH2:3]1)[CH2:4]2
broken C1–N2, C3–C4; formed C1–C3, N2–C4
ΔE -109 ± 3 kJ/mol, barrier 360 ± 9 kJ/mol